Substituent effects on [R]CN=C with hydrazine (addition), computed (electronic energies, gas phase; relative to separate molecules; closed-shell steps only; lowest routes found; from a machine-learned potential, ±0.6 kcal/mol)

R = 4-pyridyl: C=NCc1ccncc1.NN → NNCNCc1ccncc1

barrier relative to R = H, reaction energy (kcal/mol)
R = 4-pyridyl, -3.2, -19.1
R = acetamido, -3.7, -19.3
R = H, 0.0, -17.7
R = amino, -1.2, -19.2
R = 2-oxopropyl, 1.3, -16.6
(R = H: 43.7 kcal/mol)